Calculated barriers for different R in [R]CC=NO (loss of water) (gas phase, electronic energies; closed-shell steps only; lowest routes found; machine-learned potential)

R = dihydroxyboryl: O/N=C/CB(O)O → N#CCB(O)O.O

barrier, eV
CCC/C=N/O → CCCC#N.O: 2.63 ± 0.02
CC/C=N/O → CCC#N.O: 2.62 ± 0.02
COc1ccc(C/C=N/O)cc1 → COc1ccc(CC#N)cc1.O: 2.66 ± 0.04
O/N=C/CC1CC1 → N#CCC1CC1.O: 2.64 ± 0.02
COCC/C=N/O → COCCC#N.O: 2.63 ± 0.02
C/C=N/O → CC#N.O: 2.65 ± 0.01
N#Cc1ccc(C/C=N/O)cc1 → N#CCc1ccc(C#N)cc1.O: 2.71 ± 0.04
N#CC/C=N/O → N#CCC#N.O: 2.73 ± 0.02
OCCC/C=N/O → N#CCCCO.O: 2.66 ± 0.02
O/N=C/CC1CCC1 → N#CCC1CCC1.O: 2.65 ± 0.03
O/N=C/Cc1ccc(F)cc1 → N#CCc1ccc(F)cc1.O: 2.68 ± 0.03
COC(=O)C/C=N/O → COC(=O)CC#N.O: 2.73 ± 0.02
O/N=C/CCc1ccccc1 → N#CCCc1ccccc1.O: 2.62 ± 0.03
C[Si](C)(C)C/C=N/O → C[Si](C)(C)CC#N.O: 2.57 ± 0.02
CC(=O)C/C=N/O → CC(=O)CC#N.O: 2.69 ± 0.02
O/N=C/CB(O)O → N#CCB(O)O.O: 2.82 ± 0.02
CP(C)C/C=N/O → CP(C)CC#N.O: 2.58 ± 0.02
CN(C)C/C=N/O → CN(C)CC#N.O: 2.68 ± 0.02
CC(=O)NC/C=N/O → CC(=O)NCC#N.O: 2.74 ± 0.03
O/N=C/COc1ccccc1 → N#CCOc1ccccc1.O: 2.68 ± 0.03
N#CCC/C=N/O → N#CCCC#N.O: 2.73 ± 0.02
CC(=O)CC/C=N/O → CC(=O)CCC#N.O: 2.68 ± 0.02
NC(=O)C/C=N/O → N#CCC(N)=O.O: 2.74 ± 0.02
O/N=C/CC1CO1 → N#CCC1CO1.O: 2.66 ± 0.02
O/N=C/CCCl → N#CCCCl.O: 2.66 ± 0.02
O/N=C/Cc1ccco1 → N#CCc1ccco1.O: 2.69 ± 0.03
COC/C=N/O → COCC#N.O: 2.64 ± 0.02
Cc1ccc(C/C=N/O)cc1 → Cc1ccc(CC#N)cc1.O: 2.67 ± 0.03
O/N=C/Cc1ccc(Cl)cc1 → N#CCc1ccc(Cl)cc1.O: 2.69 ± 0.03
C=CC/C=N/O → C=CCC#N.O: 2.65 ± 0.02
NCC/C=N/O → N#CCCN.O: 2.64 ± 0.02
O=C(O)CC/C=N/O → N#CCCC(=O)O.O: 2.68 ± 0.02
CC#CC/C=N/O → CC#CCC#N.O: 2.70 ± 0.02
CC(C)C/C=N/O → CC(C)CC#N.O: 2.61 ± 0.02
C#CCC/C=N/O → C#CCCC#N.O: 2.65 ± 0.02
O/N=C/CCF → N#CCCF.O: 2.65 ± 0.02
O/N=C/CC(F)(F)F → N#CCC(F)(F)F.O: 2.74 ± 0.02